Addition: 10 computed examples (electronic energies, gas phase; relative to separate molecules; closed-shell steps only; from a machine-learned potential, ±0.7 kcal/mol)

(reaction energy; kcal/mol)
C#N.C1=CCCC1 | N#CC1CCCC1 | -29
CCO.CSC1C=CCC1 | CCO[C@H]1CCC[C@@H]1SC | -15
CP(C)C1C=CCC1.c1ccoc1 | CP(C)C1=C[C@H]([C@H]2C=COC2)CC1 | -8
C#N.CSC1C=CCC1 | CS[C@H]1CC=C[C@H]1C=N | -7
C[Si](C)(C)C1C=CCC1.[SiH4] | C[Si](C)(C)[C@H]1CC[C@H]([SiH3])C1 | -26
C=P.CC(=O)OC1C=CCC1 | C=P[C@H]1CCC[C@H]1OC(C)=O | -26
C1=CC(c2cccs2)CC1.c1c[nH]cn1 | C1=NC=N[C@H]1[C@@H]1CC[C@H](c2cccs2)C1 | -8
C#N.CC(=O)CC1C=CCC1 | CC(=O)C[C@H]1CC=C[C@H]1C=N | -10
NCC1C=CCC1.P | NC[C@H]1CC[C@H](P)C1 | -22
C1=CCCC1.c1ccoc1 | C1=CC(C2CC=CC2)OC1 | -5